Lowest calculated barriers found (electronic energies, gas phase; products apart; closed-shell steps only; machine-learned potential)

reaction, barrier, reaction energy (kcal/mol)
N=NC1(F)COCO1>>N/N=C(/F)COC=O  42.3 ± 0.6  -18.6 ± 0.6
C=C(CC=C=N)OC>>CO[C@@]1(C)C[C@@H]1C#N  32.4 ± 0.6  -17.9 ± 0.6
C=C(CC=C=N)OC>>CO[C@@]12CC(=N)[C@@H]1C2  34.4 ± 0.6  +7.2 ± 0.6
C=C(CC=C=N)OC>>C=C(CCC#N)OC  64.0 ± 0.6  -27.8 ± 0.6
C=C(CC=C=N)OC>>COC1=CCC(=N)C1  74.4 ± 0.6  -26.7 ± 0.6
CC#C/N=C/OCC>>C=C.CC#CNC=O  49.9 ± 0.6  +12.0 ± 0.6
CC#C/N=C/OCC>>CC#CN(C=O)CC  53.5 ± 0.6  -13.6 ± 0.6
CC#C/N=C/OCC>>C=C.CC#C/N=C/O  73.3 ± 0.6  +18.6 ± 0.6
CNC[C@@H]1CCO[C@H]1C>>C=CC(CCO)CNC  67.5 ± 0.6  +13.2 ± 0.6
CNC[C@@H]1CCO[C@H]1C>>C[C@H](O)[C@H]1CCCNC1  102.4 ± 2.1  -12.0 ± 0.6
CNC[C@@H]1CCO[C@H]1C>>C=NC.CC1CCCO1  107.6 ± 0.7  +19.4 ± 0.6